Calculated reactions, lowest barriers found (gas phase, electronic energies; products apart; from a machine-learned potential, ±0.6 kcal/mol)

{"reactant": "CCC(Br)(CC)SC=N", "reactions_kcal_mol": [{"product": "CC[C-](CC)[S+](Br)C=N", "barrier": 36.6, "reaction_energy": 26.1, "type": "[1,2] shift of a group"}, {"product": "C/C=C(/Br)CC.NC=S", "barrier": 45.3, "reaction_energy": 11.3}]}